Calculated reactions, lowest barriers found (gas phase, electronic energies; reactants and products apart; ±0.6 kcal/mol)

From C=NCCC(=O)O.CN

| product | reaction energy (kcal/mol) | barrier (kcal/mol) |
|---|---|---|
| C=NCCC(=O)NC.O | -6.8 | 37.0 |
| CNCNCCC(=O)O | -15.5 | 38.0 |

---

From C/N=C/C1CC1.CN

| product | reaction energy (kcal/mol) | barrier (kcal/mol) |
|---|---|---|
| CNC(NC)C1CC1 | -11.1 | 46.1 |

---

From C/N=C/O.CN

| product | reaction energy (kcal/mol) | barrier (kcal/mol) |
|---|---|---|
| CNC(O)NC | -10.8 | 41.5 |

---

From C=NCOC(C)=O.CN

| product | reaction energy (kcal/mol) | barrier (kcal/mol) |
|---|---|---|
| C=NCO.CNC(C)=O | -2.2 | 35.1 |
| C=NCOC(C)(O)NC | +0.8 | 37.0 |
| C=NCO.CC(=O)CN | +10.2 | 78.9 |

---

From C/N=C/[Si](C)(C)C.CN

| product | reaction energy (kcal/mol) | barrier (kcal/mol) |
|---|---|---|
| C.C/N=C/[Si](C)(C)NC | -15.4 | 48.1 |
| C.C/N=C/[Si](C)(C)CN | -0.9 | 89.2 |

---

From C/N=C/[SiH3].CN

| product | reaction energy (kcal/mol) | barrier (kcal/mol) |
|---|---|---|
| C=NC.CN[SiH3] | -13.2 | 39.7 |
| CNN(C)C[SiH3] | +3.1 | 64.1 |

---

From BC.C=NCCl

| product | reaction energy (kcal/mol) | barrier (kcal/mol) |
|---|---|---|
| C.C=[N+]=C[BH2-]Cl | -10.7 | 35.0 |

---

From BC.C=NCBr

| product | reaction energy (kcal/mol) | barrier (kcal/mol) |
|---|---|---|
| C=NC.CBBr | -32.7 | 21.6 |

---

From BC.C=NCSC

| product | reaction energy (kcal/mol) | barrier (kcal/mol) |
|---|---|---|
| [BH3-]/[N+](=C\C)CSC | -29.8 | 49.9 |

---

From BC.C#C/C=N\C

| product | reaction energy (kcal/mol) | barrier (kcal/mol) |
|---|---|---|
| CBC=C=CNC | -37.0 | 46.1 |

---

From C/N=C/CF.C=P(C)(C)C

| product | reaction energy (kcal/mol) | barrier (kcal/mol) |
|---|---|---|
| C=CN=C.CP(C)(C)(C)F | -25.5 | 24.1 |
| C/N=C/C(F)P(C)(C)(C)C | -2.5 | 24.5 |
| CNC(C=P(C)(C)C)CF | -19.5 | 30.1 |

---

From C=NC.C=P(C)(C)C

| product | reaction energy (kcal/mol) | barrier (kcal/mol) |
|---|---|---|
| C=NCP(C)(C)(C)C | +1.4 | 25.7 |
| CNCC=P(C)(C)C | -18.3 | 34.9 |
| C/N=C\P(C)(C)(C)C | +6.0 | 35.6 |
| C=P(C)(C)N(C)CC | -27.2 | 73.0 |
| C=NP(C)(C)(C)CC | -10.5 | 75.4 |